Calculated reactions (electronic energies, gas phase; closed-shell steps only)

reactant: COc1ccc([BH:1][CH2:2][Cl:3])cc1
product: COc1ccc([B:1]([CH3:2])[Cl:3])cc1
bonds: broken B1–H4, C2–Cl3; formed B1–Cl3, C2–H4
barrier: 1.78 ± 0.03 eV

reactant: ClCBc1cc[c:1](O[CH3:2])cc1
product: ClC[BH-]=C1C=C[CH:1]([O+]=[CH2:2])C=C1
bonds: broken C2–H3; formed C1–H3
barrier: 4.06 ± 0.09 eV


reactant: C[BH:1][c:2]1ccc(F)c[cH:3]1
product: C[B:1]1[C@@H:2]2C=CC(F)=C[C@@H:3]12
bonds: broken B1–H4; formed B1–C3, C2–H4
barrier: 3.29 ± 0.03 eV

reactant: F[c:4]1cc[c:3]([BH:1][CH3:2])cc1
product: F[C@:4]12C=C[C@:3]([BH2:1])(C=C1)[CH2:2]2
bonds: broken B1–C2, C2–H5; formed B1–H5, C2–C3, C2–C4
barrier: 5.37 ± 0.04 eV


reactant: C[BH:1][SH:2]
product: C[B:1]=[S:2].[H:3][H:4]
bonds: broken B1–H3, S2–H4; formed H3–H4
barrier: 2.15 ± 0.01 eV

reactant: [BH:1]([CH3:2])[SH:3]
product: [BH:1]=[S:3].[CH4:2]
bonds: broken B1–C2, S3–H4; formed C2–H4
barrier: 2.40 ± 0.01 eV


reactant: Cc1cc[c:1](BCCC(=[O:3])[OH:4])[cH:2]c1
product: CC1=C[C@@H:2]2[C@H:1](BCCC(=[O:4])[O:3]2)C=C1
bonds: broken O4–H5; formed C1–H5, C2–O3
barrier: 2.93 ± 0.04 eV

reactant: Cc1ccc(BC[CH2:1][C:2](=O)[OH:3])cc1
product: Cc1ccc(BC[CH3:1])cc1.O=[C:2]=[O:3]
bonds: broken C1–C2, O3–H4; formed C1–H4
barrier: 3.31 ± 0.04 eV


reactant: N#CC[CH2:2][BH:1][CH:3](F)[F:4]
product: N#CC[CH2:2][CH:3](F)[BH:1][F:4]
bonds: broken B1–C2, C3–F4; formed B1–F4, C2–C3
barrier: 0.85 ± 0.02 eV

reactant: N#CCC[BH:1][CH:2](F)[F:3]
product: N#CCC[B:1]([CH2:2]F)[F:3]
bonds: broken B1–H4, C2–F3; formed B1–F3, C2–H4
barrier: 0.86 ± 0.02 eV

reactant: N#CC[CH2:2][BH:1][CH:3](F)F
product: F[CH2:3]F.N#CC[CH:2]=[BH:1]
bonds: broken B1–C3, C2–H4; formed C3–H4
barrier: 2.83 ± 0.02 eV

reactant: FC(F)[BH:1]CC[C:2]#[N:3]
product: FC(F)[B:1]1CC[CH:2]=[N:3]1
bonds: broken B1–H4; formed B1–N3, C2–H4
barrier: 2.94 ± 0.03 eV

reactant: FC(F)BC[CH2:1]C#[N:2]
product: FC(F)BC[CH:1]=C=[NH:2]
bonds: broken C1–H3; formed N2–H3
barrier: 4.03 ± 0.02 eV


reactant: O=[C:3]([CH2:2][BH:1]C1CO1)[OH:4]
product: C1OC1[BH:1][OH:4].O=[C:3]=[CH2:2]
bonds: broken B1–C2, C3–O4; formed B1–O4
barrier: 0.78 ± 0.02 eV

reactant: O[C:2](C[BH:1]C1CO1)=[O:3]
product: O[C@@H:2]1C[B:1]([C@@H]2CO2)[O:3]1
bonds: broken B1–H4; formed B1–O3, C2–H4
barrier: 2.24 ± 0.02 eV

reactant: OC([CH2:1]BC1CO1)=[O:2]
product: OC(=[CH:1]BC1CO1)[OH:2]
bonds: broken C1–H3; formed O2–H3
barrier: 2.34 ± 0.02 eV

reactant: O[C:3](C[BH:1][CH:2]1CO1)=[O:4]
product: O[C@:3]1([C@@H:2]2CO2)C[BH:1][O:4]1
bonds: broken B1–C2; formed B1–O4, C2–C3
barrier: 2.61 ± 0.02 eV


reactant: c1ccc(C[BH:1][CH:2]2[CH2:3][CH2:4]2)cc1
product: c1ccc(C[BH:1][CH2:4][CH:2]=[CH2:3])cc1
bonds: broken B1–C2, C3–C4; formed B1–C4
barrier: 2.52 ± 0.09 eV

reactant: B(Cc1ccccc1)[CH:1]1[CH2:2][CH2:3]1
product: B(Cc1ccccc1)/[CH:1]=[CH:2]\[CH3:3]
bonds: broken C1–C3, C2–H4; formed C3–H4
barrier: 2.64 ± 0.04 eV

reactant: c1c[cH:3]ccc1[CH2:2][BH:1]C1CC1
product: C1=C[CH:3]([BH:1]C2CC2)C=CC1=[CH2:2]
bonds: broken B1–C2; formed B1–C3
barrier: 3.44 ± 0.04 eV

reactant: B(Cc1c[cH:2]cc[cH:3]1)[CH:1]1CC1
product: B1CC2=C[CH2:2]C=C[CH:3]2[C:1]12CC2
bonds: broken C1–H4; formed C1–C3, C2–H4
barrier: 4.21 ± 0.04 eV


reactant: O=[N+](C[BH2:1])[O-:2]
product: O=[N+]1C[BH2-:1][O:2]1
bonds: formed B1–O2
barrier: 0.11 ± 0.02 eV

reactant: B[CH2:1][N+](=O)[O-:2]
product: B/[CH:1]=[N+](/[O-])[OH:2]
bonds: broken C1–H3; formed O2–H3
barrier: 2.01 ± 0.02 eV


reactant: Fc1ccc(CBCC([CH3:1])=[O:2])cc1
product: Fc1ccc(CBCC(=[CH2:1])[OH:2])cc1
bonds: broken C1–H3; formed O2–H3
barrier: 2.99 ± 0.04 eV

reactant: CC([CH2:1]BCc1ccc(F)[cH:3][cH:4]1)=[O:2]
product: CC1=[CH:1]BCC2=CC=C(F)[CH2:3][CH:4]2[O:2]1
bonds: broken C1–H5; formed O2–C4, C3–H5
barrier: 3.09 ± 0.04 eV

reactant: CC(=O)[CH2:1]BCc1c[cH:3]c(F)c[cH:2]1
product: CC(=O)[C@H:1]1BCC2=C[CH2:3]C(F)=C[C@@H:2]21
bonds: broken C1–H4; formed C1–C2, C3–H4
barrier: 3.81 ± 0.10 eV

reactant: O=[C:2]([CH2:1]BCc1ccc(F)cc1)[CH3:3]
product: O=[C:2]=[CH:1]BCc1ccc(F)cc1.[CH4:3]
bonds: broken C1–H4, C2–C3; formed C3–H4
barrier: 3.87 ± 0.04 eV


reactant: O[BH:1][CH2:2][CH:3]1C[O:4]1
product: O[BH:1][O:4]C[CH:3]=[CH2:2]
bonds: broken B1–C2, C3–O4; formed B1–O4
barrier: 0.77 ± 0.02 eV

reactant: OB[CH2:1][CH:2]1C[O:3]1
product: OB/[CH:1]=[CH:2]/C[OH:3]
bonds: broken C1–H4, C2–O3; formed O3–H4
barrier: 2.43 ± 0.02 eV

reactant: OBC[CH:1]1[CH2:2][O:3]1
product: OBC[CH2:1][CH:2]=[O:3]
bonds: broken C1–O3, C2–H4; formed C1–H4
barrier: 2.64 ± 0.09 eV

reactant: O[BH:1]CC1[CH2:2][O:3]1
product: O[B:1]1CC([CH3:2])[O:3]1
bonds: broken B1–H4, C2–O3; formed B1–O3, C2–H4
barrier: 2.70 ± 0.02 eV


reactant: C[Si:3](C)(C)[BH:1][CH3:2]
product: C[Si:3](C)(C)[CH2:2][BH2:1]
bonds: broken B1–Si3, C2–H4; formed B1–H4, C2–Si3
barrier: 1.44 ± 0.02 eV

reactant: C[BH:1][Si:2](C)(C)[CH3:3]
product: C[BH:1][CH2:3][SiH:2](C)C
bonds: broken B1–Si2, B1–H4, C3–H5; formed B1–C3, B1–H5, Si2–H4
barrier: 1.54 ± 0.02 eV

reactant: C[Si](C)([BH:1][CH3:2])[CH3:3]
product: C[Si]1(C)[BH:1][CH2:3]1.[CH4:2]
bonds: broken B1–C2, C3–H4; formed B1–C3, C2–H4
barrier: 2.43 ± 0.02 eV


reactant: B(C=[O:2])[CH2:1]c1ccncc1
product: [BH-](/C=[OH+:2])=[CH:1]/c1ccncc1
bonds: broken C1–H3; formed O2–H3
barrier: 1.63 ± 0.03 eV

reactant: B([CH2:1]c1ccnc[cH:4]1)[CH:2]=[O:3]
product: B1[CH:1]=C2C=CN=C[C@H:4]2[C@@H:2]1[OH:3]
bonds: broken C1–H5; formed C2–C4, O3–H5
barrier: 2.50 ± 0.03 eV

reactant: O=C[BH:1]C[c:2]1cc[n:3]c[cH:4]1
product: O=C[B-:1]12C[C:2]13C=C[NH+:3]=C[CH:4]23
bonds: broken B1–H5; formed B1–C2, B1–C4, N3–H5
barrier: 3.59 ± 0.04 eV

reactant: O=C[BH:1]C[c:2]1ccnc[cH:3]1
product: O=C[B:1]1C[C:2]12C=CN=C[CH2:3]2
bonds: broken B1–H4; formed B1–C2, C3–H4
barrier: 3.83 ± 0.09 eV